Lowest calculated barriers found (gas phase, no zero-point energy; products apart; from a machine-learned potential, ±2 kJ/mol)

C=CCC(O)(S)CO

| product | barrier (kJ/mol) | reaction energy (kJ/mol) | kind |
|---|---|---|---|
| C=CCC(=S)CO.O | 157 | 50 | loss of water |
| C=CC.OCC(O)=S | 165 | 50 | loss of propene |
| C=CC.O=C(S)CO | 174 | 33 | loss of propene |
| C=CCC(=O)CO.S | 200 | 40 | loss of hydrogen sulfide |
| OCC1(O)CCCS1 | 256 | -78 |  |
| C=CCC(O)=S.CO | 320 | 56 | loss of methanol |